Addition: 10 computed examples (gas phase, no zero-point energy; relative to separate molecules; machine-learned potential, ±0.04 eV)

(barrier, reaction energy; eV)
- C=CCOC=N.CS/C(F)=C\O → C=CCO[C@H](N)[C@@](F)(C=O)SC: 0.83, -0.83
- BrC#CC1NO1.N#C/C(Br)=C\O → N#C[C@](Br)(C=O)/C(=C/Br)[C@H]1NO1: 1.27, -1.96
- C=C(CC)NS.CN(N)CC=O → CC/C(CC(O)CN(C)N)=N/S: 1.14, -1.03
- C=CNSNC.O=C1NCOO1 → CNS/N=C/CC1(O)NCOO1: 1.17, -0.18
- NNC(O)(Cl)Cl.O=CCN=O → O=NCC(O)NNC(O)(Cl)Cl: 1.52, -0.65
- CC/C=C/CO.SN1C=NCO1 → CCC(/C=C/O)N1CON(S)C1: 2.03, -0.35
- CC(O)C(=O)S.CN(C)SCO → C[C@H](O)[C@@](O)(S)OCSN(C)C: 1.62, -0.23
- Br/C=C1\CCO1.CC(=N)/C=N/O → CC(=N)[C@H](N=O)[C@]1(CBr)CCO1: 1.51, -0.28
- CN/C=N\N.CO/N=C/CBr → CN[C@H](N=N)[C@H](CBr)NOC: 1.69, -0.07
- B1C=COC1.CS/C=N\Br → CSCN(Br)B1C=COC1: 0.98, -1.77